Calculated reaction energies (gas phase, no zero-point energy; products apart; from a machine-learned potential, ±0.6 kcal/mol)

{"reactant": "C=NNC#COC(=O)O", "reactions_kcal_mol": [{"product": "C#N.N=C=COC(=O)O", "reaction_energy": -33.9, "type": "loss of hydrogen cyanide"}, {"product": "C=N/N=C\\[C]OC(=O)O", "reaction_energy": 22.0, "type": "[1,2] hydrogen shift"}]}